Calculated reactions, lowest barriers found (electronic energies, gas phase; reactants and products apart; closed-shell steps only)

reactant: C=CSC1=C(C)CPC1O
product: C=CSC1=C(C)CP=C1.O
barrier: 52.5 ± 0.7 kcal/mol
reaction energy: 5.1 ± 0.7 kcal/mol

reactant: C=CSC1=C(C)CPC1O
product: CC1=C2S[C@@H](C)O[C@@H]2PC1
barrier: 58.0 ± 0.7 kcal/mol
reaction energy: -10.2 ± 0.7 kcal/mol

reactant: C=CSC1=C(C)CPC1O
product: C=CS/C(C=O)=C(\C)CP
barrier: 58.4 ± 0.7 kcal/mol
reaction energy: 12.3 ± 0.7 kcal/mol

reactant: C=CSC1=C(C)CPC1O
product: C=CSC1=C(C)C=[PH]=C1.O
barrier: 63.7 ± 0.7 kcal/mol
reaction energy: 6.5 ± 0.7 kcal/mol

reactant: C=CSC1=C(C)CPC1O
product: C#C.C[C@@H]1CP[C@@H](O)C1=S
barrier: 66.9 ± 0.7 kcal/mol
reaction energy: 37.8 ± 0.7 kcal/mol

reactant: C=CSC1=C(C)CPC1O
product: CC1=C2SCCOC2PC1
barrier: 69.1 ± 0.7 kcal/mol
reaction energy: -11.4 ± 0.7 kcal/mol

reactant: C=CSC1=C(C)CPC1O
product: C=CS[C@@]12O[C@@H]1PC[C@H]2C
barrier: 69.2 ± 0.8 kcal/mol
reaction energy: 13.9 ± 0.7 kcal/mol

reactant: C=CSC1=C(C)CPC1O
product: C=CS/C=C(\C)CPC=O
barrier: 87.7 ± 0.7 kcal/mol
reaction energy: 15.2 ± 0.7 kcal/mol

reactant: CC(=O)/C(P)=C/S
product: CC1(O)P/C1=C\S
barrier: 43.6 ± 2.1 kcal/mol
reaction energy: 23.5 ± 0.5 kcal/mol

reactant: CC(=O)/C(P)=C/S
product: CC(=O)C(=P)CS
barrier: 74.8 ± 2.1 kcal/mol
reaction energy: 1.9 ± 0.5 kcal/mol

reactant: CC(=O)/C(P)=C/S
product: C=C([O-])C(P)C=[SH+]
barrier: 79.5 ± 0.6 kcal/mol
reaction energy: 61.2 ± 2.1 kcal/mol

reactant: CCNC/C=C/F
product: C=CCF.CC=N
barrier: 47.9 ± 0.5 kcal/mol
reaction energy: 12.4 ± 0.5 kcal/mol

reactant: CCNC/C=C/F
product: CC[NH2+]C/[C-]=C/F
barrier: 66.0 ± 0.5 kcal/mol
reaction energy: 62.4 ± 0.5 kcal/mol

reactant: CCNC/C=C/F
product: CCN[C@@H]1C[C@H]1F
barrier: 73.0 ± 0.5 kcal/mol
reaction energy: 7.2 ± 0.5 kcal/mol

reactant: CCNC/C=C/F
product: C#CCNCC.F
barrier: 77.0 ± 0.5 kcal/mol
reaction energy: 24.3 ± 0.5 kcal/mol

reactant: CCNC/C=C/F
product: CCN1CC1CF
barrier: 77.3 ± 0.5 kcal/mol
reaction energy: 7.2 ± 0.5 kcal/mol

reactant: CCC(=C=O)/C(F)=C(/F)Br
product: CCC1=C(F)C(F)(Br)C1=O
barrier: 23.9 ± 0.7 kcal/mol
reaction energy: -8.5 ± 0.7 kcal/mol

reactant: CCC(=C=O)/C(F)=C(/F)Br
product: CCC(=C=C(F)Br)C(=O)F
barrier: 49.6 ± 0.7 kcal/mol
reaction energy: -7.0 ± 0.7 kcal/mol

reactant: CCC(=C=O)/C(F)=C(/F)Br
product: CC[C@@]12C(=O)[C@]1(F)[C@@]2(F)Br
barrier: 61.3 ± 0.7 kcal/mol
reaction energy: 18.4 ± 0.7 kcal/mol

reactant: CCC(=C=O)/C(F)=C(/F)Br
product: O=CC1(/C(F)=C(/F)Br)CC1
barrier: 63.4 ± 2.1 kcal/mol
reaction energy: 5.1 ± 0.7 kcal/mol

reactant: CCC(=C=O)/C(F)=C(/F)Br
product: C=C.OC#C/C(F)=C(/F)Br
barrier: 71.2 ± 0.7 kcal/mol
reaction energy: 57.8 ± 0.7 kcal/mol

reactant: CCC(=C=O)/C(F)=C(/F)Br
product: C=C(C(C)=O)/C(F)=C(/F)Br
barrier: 86.1 ± 0.7 kcal/mol
reaction energy: -3.8 ± 0.7 kcal/mol

reactant: CC1=C(C)C(=S)OC1
product: CC(=C=S)C(C)C=O
barrier: 56.4 ± 0.6 kcal/mol
reaction energy: 26.2 ± 0.6 kcal/mol

reactant: CC1=C(C)C(=S)OC1
product: C=C(C)C1(C)SC1=O
barrier: 59.9 ± 2.1 kcal/mol
reaction energy: 20.0 ± 0.6 kcal/mol

reactant: CC1=C(C)C(=S)OC1
product: CC(=C=S)/C(C)=C\O
barrier: 76.6 ± 0.6 kcal/mol
reaction energy: 30.1 ± 0.6 kcal/mol

reactant: CC1=C(C)C(=S)OC1
product: C=C1COC(S)=C1C
barrier: 86.3 ± 0.6 kcal/mol
reaction energy: 18.5 ± 0.6 kcal/mol

reactant: C=C1CC(C)(O)/C(=N/CBr)O1
product: C=C(CC(C)=O)O[C]NCBr
barrier: 48.8 ± 0.8 kcal/mol
reaction energy: 37.9 ± 0.8 kcal/mol

reactant: C=C1CC(C)(O)/C(=N/CBr)O1
product: C[C@@]12C[C@@](C)(O)[C@]1(/N=C\Br)O2
barrier: 67.6 ± 0.8 kcal/mol
reaction energy: 33.8 ± 0.8 kcal/mol

reactant: C=C1CC(C)(O)/C(=N/CBr)O1
product: CC1(O)CC(=O)C/C1=N\CBr
barrier: 73.1 ± 0.8 kcal/mol
reaction energy: -8.0 ± 0.8 kcal/mol

reactant: C=C1CC(C)(O)/C(=N/CBr)O1
product: C=CCC(C)(O)C(=O)/N=C\Br
barrier: 93.7 ± 0.8 kcal/mol
reaction energy: 5.8 ± 0.8 kcal/mol

reactant: C=C1CC(C)(O)/C(=N/CBr)O1
product: C=C(C)O/C(=N\CBr)C(C)=O
barrier: 95.2 ± 0.8 kcal/mol
reaction energy: 12.0 ± 0.8 kcal/mol

reactant: CCO[C@@H](CCP)[C@H]1C[C@H]1O
product: CCO/C(=C\C(C)O)CCP
barrier: 78.6 ± 2.1 kcal/mol
reaction energy: -11.4 ± 0.8 kcal/mol

reactant: C/C=C1\NNCC1CF
product: C[C@@H]1[C@@H]2[C@H](CF)CNN21
barrier: 69.1 ± 0.6 kcal/mol
reaction energy: 16.9 ± 0.6 kcal/mol

reactant: C/C=C1\NNCC1CF
product: C=N.C[C@@H]1C(=N)[C@H]1CF
barrier: 73.7 ± 2.1 kcal/mol
reaction energy: 32.1 ± 0.6 kcal/mol

reactant: C/C=C1\NNCC1CF
product: CC[C@@]12NN1C[C@@H]2CF
barrier: 94.7 ± 0.6 kcal/mol
reaction energy: 23.2 ± 0.6 kcal/mol

reactant: C/C=C1\NNCC1CF
product: C=NN/C(=C\C)CCF
barrier: 115.6 ± 0.6 kcal/mol
reaction energy: 8.6 ± 0.6 kcal/mol

reactant: COC1=N[C@@]2(C=N1)C=C2[C@@H]1CP1
product: COC1=N[C@@]2(C=N1)C[C@@]21[C@@H]2CP21
barrier: 58.6 ± 2.2 kcal/mol
reaction energy: -10.9 ± 0.8 kcal/mol

reactant: [BH2-]1[SH+]C12CCON2
product: [BH2-]1SC12CCO[NH2+]2
barrier: 33.9 ± 0.5 kcal/mol
reaction energy: 3.1 ± 0.5 kcal/mol

reactant: [BH2-]1[SH+]C12CCON2
product: [H][H].[S-]BC1=[NH+]OCC1
barrier: 34.0 ± 0.5 kcal/mol
reaction energy: 10.9 ± 0.6 kcal/mol

reactant: [BH2-]1[SH+]C12CCON2
product: CCONC1=[S+][BH2-]1
barrier: 63.0 ± 0.5 kcal/mol
reaction energy: -0.1 ± 0.5 kcal/mol

reactant: C[C@@H]1O[C@H](CN)C1(C)C
product: CC(C)=CCN.CC=O
barrier: 59.6 ± 0.6 kcal/mol
reaction energy: 8.9 ± 0.6 kcal/mol

reactant: C[C@@H]1O[C@H](CN)C1(C)C
product: CC=C(C)C.NCC=O
barrier: 60.8 ± 0.6 kcal/mol
reaction energy: 8.3 ± 0.6 kcal/mol

reactant: C[C@@H]1O[C@H](CN)C1(C)C
product: CC(O)C(C)(C)/C=C/N
barrier: 66.1 ± 0.6 kcal/mol
reaction energy: -10.1 ± 0.6 kcal/mol

reactant: CC(C)(N)[SiH3].CC(C)=CC=N
product: CC(C)(N)[SiH2]C(C)(C)/C=C\N
barrier: 45.2 ± 0.8 kcal/mol
reaction energy: -22.2 ± 0.8 kcal/mol